Isomers, calculated energies in kcal/mol (electronic energies, gas phase; best shapes found; from a machine-learned potential)

O=C=C1CCCC1=S < O=C1C(=S)[C@@H]2CC[C@H]12 < O=C1CCCC2=C1S2 < [O-]C1=C2[SH+]C2=CCC1 < [O-]C1=CCCC2=C1[SH+]2
0.0, 32.4 ± 0.6, 40.0 ± 0.6, 74.3 ± 0.6, 97.4 ± 0.6

CC(CN)/N=C/N < CC(N)(C=N)CN < CC(N)C(=N)CN < C/C(CN)=N/CN ≈ C=C(CN)C(N)N < C[C@@]1(CN)N[C@@H]1N
0.0, 4.4 ± 0.5, 5.0 ± 0.5, 12.6 ± 0.5, 12.6 ± 0.5, 19.0 ± 0.5

O=C1COC=CCC1O < C=C1CC(C(=O)CO)O1 < C#CCC(O)C(=O)CO < C#CC/C(O)=C(\O)CO
0.0, 16.6 ± 0.4, 23.1 ± 0.4, 33.6 ± 0.4

C#C/C=N/C(F)[SiH3] < C=C=CN1[SiH2]C1F < C#CCN1[SiH2]C1F < C#C[CH-]/[N+]([SiH3])=C\F < C#C/C=[NH+]/C(F)[SiH2-]
0.0, 3.1 ± 0.5, 6.4 ± 0.5, 17.3 ± 0.5, 43.4 ± 2.1

CC#C/C(F)=C(/O)CBr < CC#C[C@@]1(F)O[C@H]1CBr < C=C=C=C(F)C(O)CBr < CC#C[C@]1(F)[C@H](Br)[C@@H]1O < C=C(O)C1=C(F)C1CBr
0.0, 13.8 ± 0.6, 16.5 ± 0.6, 20.2 ± 0.7, 26.4 ± 0.6

C=CC(C)(S)CCC=O < C[C@@H]1S[C@@]1(C)C[C@@H]1CO1 < C=CC(C)(S)/C=C\CO < C=C[C@@](C)(S)C[C@@H]1CO1
0.0, 13.2 ± 0.6, 16.1 ± 0.6, 21.7 ± 0.6